Calculated reactions, lowest barriers found (electronic energies, gas phase; closed-shell steps only; from a machine-learned potential, ±1.1 kcal/mol)

COC(=O)c1cccc(S(=O)(=O)OC)c1

| product | barrier (kcal/mol) | reaction energy (kcal/mol) | kind |
|---|---|---|---|
| COC(=O)C1=CC2=S(=O)(O)OCC2C=C1 | 102.7 | 57.8 |  |